Calculated relative energies of isomers, kcal/mol (gas phase, electronic energies; best shapes found)

CC(C)C1CSC(=O)C1  0.0
C[C@@H]1C[C@]2(O)C[C@H]1CS2  8.2 ± 0.6
CC(C)C1C=C(O)SC1  21.1 ± 0.6
C=C(CC(=O)S)C(C)C  22.0 ± 0.6
CC(C)C(C=S)CC=O  32.3 ± 0.6
CC(C)C(C=C=O)CS  32.8 ± 0.6

CCCC(C)N[N+](=O)[O-]  0.0
CCCC(C)/N=[N+](\[O-])O  7.5 ± 0.6
CCCC(C)O[N+](=N)[O-]  12.2 ± 0.6

O=C=C1O[SiH](Br)NOC1=O  0.0
O=C=C1O[SiH2]N(Br)OC1=O  60.3 ± 0.7
O=C=C(O[SiH2]N=O)C(=O)Br  68.9 ± 2.1
O=C=C1O[SiH-]N(Br)[OH+]C1=O  134.5 ± 0.8

C=C(C)C(=C)/N=C(/C)F  0.0
C=C(C)C1=NC(C)(F)C1  3.9 ± 0.6
CC1=C(/N=C(/C)F)CC1  4.5 ± 0.6
C=C(F)NC(=C)C(=C)C  11.2 ± 0.6